Computed reactions and their energies (gas phase, electronic energies; reactants and products apart; closed-shell steps only; ±0.8 kcal/mol)

CC(F)(ON)[OH:3].CC(P)[C:1]#[N:2] → C[C@H](P)[C:1](=[NH:2])[O:3][C@@](C)(F)ON (addition): broken O3–H4; formed C1–O3, N2–H4; reaction energy 0.1 kcal/mol

CC(O)(F)ON.C[CH:1](P)C#[N:2] → CC(O)(F)ON.C[C:1](P)=C=[NH:2] (hydrogen shift, carried by another molecule): broken C1–H3; formed N2–H3; reaction energy 22.0 kcal/mol

CC(P)[C:1]#[N:2].NOC(O)(F)[CH3:3] → C[C@H](P)[C:1](=[NH:2])[CH2:3][C@](O)(F)ON (addition): broken C3–H4; formed C1–C3, N2–H4; reaction energy -4.4 kcal/mol

---

CC(C)S[C@@]1(F)CC[C@H:2]([CH3:1])[O:3]1 → CC(C)SC(F)(CC[CH:2]=[CH2:1])[OH:3] (rearrangement): broken C1–H4, C2–O3; formed O3–H4; reaction energy 13.4 kcal/mol